Calculated reactions, lowest barriers found (electronic energies, gas phase; products apart; closed-shell steps only; ±0.4 kcal/mol)

CCC/C=C(/O)CF
  CCCCC(=O)CF   activation energy 60.9 kcal/mol, ΔE = -10.3 kcal/mol
  C=C(O)/C=C/CC.F   activation energy 66.6 kcal/mol, ΔE = 5.6 kcal/mol

CS/C(S)=C\Cl
  C[SH+]/C([S-])=C\Cl   activation energy 36.3 kcal/mol, ΔE = 32.4 kcal/mol
  CSC(=S)CCl   activation energy 44.8 kcal/mol, ΔE = -11.0 kcal/mol

C=C/C=C(\C#CC)C=O
  CC1=C=C(C=O)C=CC1   activation energy 38.9 kcal/mol, ΔE = 14.9 kcal/mol